[1,5] shift of a group: 5 computed examples (gas phase, electronic energies; closed-shell steps only)

barrier, reaction energy in kcal/mol
CO/C(C)=C(\C=O)CF → CO/C=C(/CF)C(C)=O: 56 ± 1, -4 ± 1
C#CN=C=C(CPC)OC → COC=C=NC#CCPC: 76 ± 1, -1 ± 1
CC/N=C1N=C/1C=O → C=NC1=NC1(C)C=O: 80 ± 1, -15 ± 1
C=C1SC1(N)NC=N → C=C1[NH+]=CNC1(N)[S-]: 36 ± 1, -5 ± 1
CO/C(=C(/S)N=N)C(C)CO → CN/N=C(/S)C(=O)C(C)CO: 56 ± 2, -26 ± 1